Computed barriers and reaction energies (gas phase, electronic energies; products apart; closed-shell steps only; machine-learned potential)

CC(C)[CH:2](C=[CH2:1])[C:3](=O)[CH3:4]>>CC(C)/[CH:2]=C/[CH3:1].O=[C:3]=[CH2:4]
broken C2–C3, C4–H5; formed C1–H5
ΔE 1.15 ± 0.02 eV; barrier 2.98 ± 0.02 eV

CC(C)C(C(=O)[CH3:3])[CH:2]=[CH2:1]>>CC(C)[C@@H]1C(=O)[CH2:3][C@@H:2]1[CH3:1]
broken C3–H4; formed C1–H4, C2–C3
ΔE 0.06 ± 0.02 eV; barrier 3.08 ± 0.09 eV

C=C[CH:1](C(C)=[O:2])C(C)C>>C=C/[C:1](=C(/C)[OH:2])C(C)C
broken C1–H3; formed O2–H3
ΔE 0.39 ± 0.02 eV; barrier 3.12 ± 0.02 eV

CC(C)[CH:2](C=[CH2:1])[C:3](C)=[O:4]>>CC(C)[C:2]1=C[CH2:1][O:4][CH:3]1C
broken C2–H5; formed C1–O4, C3–H5
ΔE 0.14 ± 0.02 eV; barrier 3.16 ± 0.02 eV

CC(=O)C(C(C)[CH3:3])[CH:2]=[CH2:1]>>CC(=O)[C@H]1[C@H](C)[CH2:3][CH2:1][CH2:2]1
broken C3–H4; formed C1–C3, C2–H4
ΔE -0.69 ± 0.02 eV; barrier 4.44 ± 0.02 eV